Addition, calculated (electronic energies, gas phase; relative to separate molecules; closed-shell steps only; ±0.6 kcal/mol)

(reaction energy; kcal/mol)
COc1ccc(/C=C/CCl)cc1.NN → COc1ccc(C(CCCl)NN)cc1: -19.4
C1=CCC=C1.[SiH3]/C=C/CCl → [SiH3]C(/C=C\Cl)C1CC=CC1: -19.1
Br.NC(=O)/C=C\CCl → NC(O)(Br)/C=C\CCl: 5.1
O=CO.S/C=C\CCl → O=COC(S)CCCl: -16.8
Br.ClC/C=C/Cc1ccccc1 → ClC/C=C/CC1=CC=CCC1Br: 11.0
C#N.N#CC/C=C/CCl → [C-]#[N+]C(CC#N)CCCl: -7.7
C#N.C=CC/C=C/CCl → C=CCC(C=N)/C=C/Cl: -7.9
C=CC=C.NC(=O)/C=C/CCl → C=CCCC(/C=C\Cl)C(N)=O: -20.5
CBC.N#C/C=C/CCl → CB(C)N=C=CCCCl: -34.4
C#CC/C=C/CCl.CCO → C#CCCC(CCl)OCC: -18.5
C=CC/C=C/CCl.Cl → ClC/C=C/CCCCl: -19.0
Fc1ccc(/C=C/CCl)cc1.O → OC(CCCl)c1ccc(F)cc1: -11.4
C=COC.CC(=O)/C=C/CCl → CO[C@@H](C)[C@H](/C=C\Cl)C(C)=O: -20.5
CO/C=C\CCl.NN → COC(CCCl)NN: -24.6
CC(=O)/C=C/CCl.CO → COC(CCCl)C(C)=O: -15.6